Isomers by computed energy, kJ/mol (gas phase, no zero-point energy; best shapes found; machine-learned potential, ±3 kJ/mol)

isomer,energy
C[C@]1(Cl)[C@H](CO)CC[C@H]1O,0
C[C@H](CC=O)[C@](C)(Cl)CO,33
CC[C@@H](C=O)[C@](C)(Cl)CO,39
C[C@@](Cl)(CO)[C@H]1CCOC1,43
C=C(CCO)C(C)(Cl)CO,88

---

isomer,energy
C=CC(=C)B(C)SCC,0
C=C1B(C)CC1SCC,122
C=C(BC)C(=C)SCC,123

---

isomer,energy
C[C@@]1(N=O)N[C@@H]1Br,0
[C-]#[N+]C(C)N(O)Br,20
CC1(N(O)Br)C=N1,92

---

isomer,energy
CCC(C)(/C=C/CCl)CS,0
C=C(CCl)C(C)(CC)CS,11
CC[C@@](C)(CS)[C@@H]1C[C@H]1Cl,32

---

isomer,energy
CCC(=S)CSCC[SiH3],0
CCC(=S)C([SiH3])CSC,1
C/C=C(/S)CSCC[SiH3],11

---

isomer,energy
C=C(F)C(=N)Br,0
FC1=C(Br)NC1,106
F[C@@]12CN1[C@@H]2Br,164
FC1[CH-][NH+]=C1Br,232